Easiest reactions found, calculated (electronic energies, gas phase; relative to separate molecules; products apart, ions in contact; closed-shell steps only)

From C=C(C=N)CC.CSN=C(C)C
  C=C(CC)C(N)C/C(C)=N\SC   Ea = 196 ± 9 kJ/mol, energy change -56 ± 4 kJ/mol

---

From CC#C/C(C)=[O+]/C(C)(C)C
  C.C=C(C#CC)[O+]=C(C)C   Ea = 303 ± 2 kJ/mol, energy change +96 ± 2 kJ/mol

---

From C[C@@H]1[C@H]2CN2O[C@@]1(C)CCl
  CC1=NO[C@@](C)(CCl)[C@@H]1C   Ea = 215 ± 9 kJ/mol, energy change -127 ± 3 kJ/mol
  C[C@H]([C@H]1C=N1)[C@@](C)(O)CCl   Ea = 271 ± 3 kJ/mol, energy change -52 ± 3 kJ/mol

---

From CO[C@@H](C)[C@H](C)C=N
  C=CC(C)C=N.CO   Ea = 293 ± 2 kJ/mol, energy change +82 ± 2 kJ/mol
  COC(C)/C(C)=C\N   Ea = 295 ± 2 kJ/mol, energy change +2 ± 2 kJ/mol
  C/C=C(\C)OC.C=N   Ea = 324 ± 9 kJ/mol, energy change +103 ± 2 kJ/mol
  C=CC(C)OC.C=N   Ea = 364 ± 9 kJ/mol, energy change +124 ± 2 kJ/mol
  C#N.CCC(C)OC   Ea = 421 ± 2 kJ/mol, energy change +38 ± 2 kJ/mol

---

From C=C(C)/C=C(/F)C#N
  CC1=CC(F)=C=NC1   Ea = 233 ± 9 kJ/mol, energy change +200 ± 3 kJ/mol

---

From CNC(O)CN.O=CSCS
  CNC(CN)OC=O.SCS   Ea = 168 ± 3 kJ/mol, energy change -13 ± 3 kJ/mol